Substituent effects on [R]C1=CC(=O)OC1=O with hydrogen fluoride, computed (gas phase, no zero-point energy; relative to separate molecules; lowest routes found; machine-learned potential)

R = acetoxy: CC(=O)OC1=CC(=O)OC1=O.F → CC(=O)O/C(=C/C(=O)F)C(=O)O

barrier, kJ/mol
CS(=O)(=O)C1=CC(=O)OC1=O.F → CS(=O)(=O)/C(=C/C(=O)F)C(=O)O: 158 ± 4
F.O=C1C=C(S)C(=O)O1 → O=C(F)/C=C(/S)C(=O)O: 158 ± 3
CC(=O)OC1=CC(=O)OC1=O.F → CC(=O)O/C(=C/C(=O)F)C(=O)O: 153 ± 4
CC(C)(C)C1=CC(=O)OC1=O.F → CC(C)(C)/C(=C/C(=O)F)C(=O)O: 165 ± 4
F.N#Cc1ccc(C2=CC(=O)OC2=O)cc1 → N#Cc1ccc(/C(=C/C(=O)F)C(=O)O)cc1: 165 ± 5
F.O=C1C=C(C(F)F)C(=O)O1 → O=C(F)/C=C(\C(=O)O)C(F)F: 161 ± 3
F.O=C1C=CC(=O)O1 → O=C(O)/C=C\C(=O)F: 164 ± 2
CS(=O)C1=CC(=O)OC1=O.F → CS(=O)/C(=C/C(=O)F)C(=O)O: 142 ± 3
F.O=C1C=C(CCl)C(=O)O1 → O=C(F)/C=C(/CCl)C(=O)O: 154 ± 3